Easiest reactions found, calculated (gas phase, electronic energies; products apart; machine-learned potential, ±0.8 kcal/mol)

{
 "reactant": "CO[C@H]1C[C@H](Cl)[C@H](Cl)N[C@H]1C",
 "reactions_kcal_mol": [
  {
   "product": "CO[C@H]1C[C@H](Cl)C=N[C@H]1C.Cl",
   "barrier": 28.6,
   "reaction_energy": 18.1,
   "type": "loss of hydrogen chloride"
  },
  {
   "product": "CO[C@H]1C=C[C@H](Cl)N[C@H]1C.Cl",
   "barrier": 66.6,
   "reaction_energy": 19.7,
   "type": "loss of hydrogen chloride"
  },
  {
   "product": "CO.C[C@H]1C=C[C@H](Cl)[C@H](Cl)N1",
   "barrier": 74.6,
   "reaction_energy": 22.9,
   "type": "loss of methanol"
  },
  {
   "product": "CO[C@H]1CC(Cl)=CN[C@H]1C.Cl",
   "barrier": 77.8,
   "reaction_energy": 18.8,
   "type": "loss of hydrogen chloride"
  },
  {
   "product": "C=C[C@H](C[C@H](Cl)[C@@H](N)Cl)OC",
   "barrier": 84.2,
   "reaction_energy": 19.7
  }
 ]
}